Easiest reactions found, calculated (electronic energies, gas phase; reactants and products apart; ±0.03 eV)

reaction, reaction energy, barrier (eV)
C=CC(=C)CF.OC(=S)C(O)Br >> O[C@H](Br)[C@]1(O)CC=C(CF)CS1  -1.25  0.87
C=CC(=C)CF.OC(=S)C(O)Br >> C=CC(C)(CF)S/C(O)=C(/O)Br  -0.27  1.64
C=CC(=C)CF.OC(=S)C(O)Br >> C=C(CF)CCS/C(O)=C(/O)Br  -0.21  1.69
C=CC(=C)CF.OC(=S)C(O)Br >> C=C(CF)[C@H](C)O[C@@H](Br)C(O)=S  -0.49  2.00
C=NCP1CC(N)C[SiH2]1 >> C=NC.NC1C=P[SiH2]C1  +1.07  1.72
C=NCP1CC(N)C[SiH2]1 >> C=NC.NC1C[SiH]=PC1  +1.30  1.82
C=NCP1CC(N)C[SiH2]1 >> C=[NH+]CP1CC(N)C[SiH-]1  +1.99  2.00
C=NCP1CC(N)C[SiH2]1 >> C=NCP1C=CC[SiH2]1.N  +0.53  2.66
C=NCP1CC(N)C[SiH2]1 >> C=NCP1CC=C[SiH2]1.N  +0.60  2.78
C=NCP1CC(N)C[SiH2]1 >> N[C@H]1C[SiH2]P2CNC[C@@H]12  -0.63  3.57
C=NCP1CC(N)C[SiH2]1 >> C=NCP(CC=N)[SiH2]C  +0.43  4.24
C=NCP1CC(N)C[SiH2]1 >> C=NCP(C)[SiH2]CC=N  +0.44  4.34
CC1=C(O)C12CN2 >> CC1=C(CN)C1=O  -1.70  1.37
CC1=C(O)C12CN2 >> CNC1=C(C)C1=O  -1.84  1.81
CC1=C(O)C12CN2 >> C=C1C(O)=C1CN  -0.63  1.82
CC1=C(O)C12CN2 >> C/C([C]O)=C1\CN1  +0.61  1.92
CC1=C(O)C12CN2 >> CC(=C=O)C1CN1  -1.87  2.71
CC1=C(O)C12CN2 >> C[C@H]1C(=O)[C@@]12CN2  -0.75  2.92